Calculated reactions (gas phase, electronic energies; closed-shell steps only; from a machine-learned potential, ±0.03 eV)

{"reactant": "C=C(/C=C\\Oc1ccccc1)CC(C)=O", "reactions_ev": [{"product": "C=C1C=C(C)OC(Oc2ccccc2)C1", "barrier": 3.48}]}